Computed reactions and barriers (gas phase, electronic energies; products apart; closed-shell steps only; from a machine-learned potential, ±0.5 kcal/mol)

C[C@H]1NN[C@@:2]1([O:1]C)[CH3:3]>>CC1NN[C:2]1=[CH2:3].C[OH:1]
broken O1–C2, C3–H4; formed O1–H4
barrier 62.9 kcal/mol   energy change 22.0 kcal/mol

CO[C@@]1(C)N[NH:1][C@@H:2]1[CH3:3]>>COC(C)(N[NH2:1])[CH:2]=[CH2:3]
broken N1–C2, C3–H4; formed N1–H4
barrier 74.1 kcal/mol   energy change -3.0 kcal/mol


CCN[C:1](O)([OH:2])[SH:3]>>CCN[C:1](O)=[O:2].[SH2:3]
broken C1–S3, O2–H4; formed S3–H4
barrier 18.1 kcal/mol   energy change -15.6 kcal/mol

CC[NH:1]C(O)(O)[SH:2]>>CC[NH2+:1]C(O)(O)[S-:2]
broken S2–H3; formed N1–H3
barrier 28.7 kcal/mol   energy change 8.7 kcal/mol

CCN[C:1](O)([OH:2])[SH:3]>>CCN[C:1](O)=[S:3].[OH2:2]
broken C1–O2, S3–H4; formed O2–H4
barrier 34.1 kcal/mol   energy change -8.9 kcal/mol

CC[NH:1][C:2](O)(S)[OH:3]>>CC[NH2:1].O[C:2](S)=[O:3]
broken N1–C2, O3–H4; formed N1–H4
barrier 34.1 kcal/mol   energy change -1.9 kcal/mol

CCN[C:1](S)([OH:2])[OH:3]>>CCN[C:1](S)=[O:3].[OH2:2]
broken C1–O2, O3–H4; formed O2–H4
barrier 37.2 kcal/mol   energy change -9.6 kcal/mol

CC[NH:1][C:2](O)(S)[OH:3]>>CC/[N:1]=[C:2](\O)S.[OH2:3]
broken N1–H4, C2–O3; formed O3–H4
barrier 49.2 kcal/mol   energy change 9.8 kcal/mol